Lowest calculated barriers found (electronic energies, gas phase; products apart)

Reactant: CC/C(C)=C(/C#CF)OC
Product: C=C(CC)C(=C=CF)OC
Barrier: 35 ± 1 kcal/mol
Reaction energy: -17 ± 1 kcal/mol

Reactant: CC/C(C)=C(/C#CF)OC
Product: COC(=C=CF)C1(C)CC1
Barrier: 68 ± 1 kcal/mol
Reaction energy: -11 ± 1 kcal/mol

Reactant: CC/C(C)=C(/C#CF)OC
Product: CCC(C)(C)C(=O)C#CF
Barrier: 75 ± 1 kcal/mol
Reaction energy: -20 ± 1 kcal/mol

Reactant: CC/C(C)=C(/C#CF)OC
Product: CCC1CC(F)=C=C1OC
Barrier: 86 ± 1 kcal/mol
Reaction energy: -10 ± 1 kcal/mol

Reactant: NCC=C=C=C=O
Product: C#CC=C=O.C=N
Barrier: 41 ± 1 kcal/mol
Reaction energy: 18 ± 1 kcal/mol

Reactant: NCC=C=C=C=O
Product: C=CC#CC(N)=O
Barrier: 46 ± 1 kcal/mol
Reaction energy: -27 ± 1 kcal/mol

Reactant: NCC=C=C=C=O
Product: N/C=C/C#CC=O
Barrier: 51 ± 1 kcal/mol
Reaction energy: -13 ± 1 kcal/mol

Reactant: NCC=C=C=C=O
Product: O=C1C#CCCN1
Barrier: 63 ± 1 kcal/mol
Reaction energy: -1 ± 1 kcal/mol

Reactant: NCC=C=C=C=O
Product: O=C1C=C=CCN1
Barrier: 68 ± 1 kcal/mol
Reaction energy: -10 ± 1 kcal/mol

Reactant: NCC=C=C=C=O
Product: C=C=C=C=O.C=N
Barrier: 70 ± 2 kcal/mol
Reaction energy: 22 ± 1 kcal/mol